Isomers by computed energy, kJ/mol (electronic energies, gas phase; best shapes found; from a machine-learned potential)

isomer,energy
C=CC(=C)N(C)C,0
CN(C)C1=CCC1,22 ± 2
CN(C)[C@@H]1[C@H]2C[C@H]21,120 ± 2
C[N+]1(C)[C-]=CCC1,161 ± 2

---

isomer,energy
CN1[C]CC(C)(C)C1(C)O,0
C[C@H]1[C]N(C)[C@](C)(O)[C@H]1C,4 ± 3
C=C1CN1C(C)(O)C(C)C,25 ± 3
C#CN(C)C(C)(O)C(C)C,41 ± 3

---

isomer,energy
OC/C=C1\C=C(S)C1,0
C=C(S)/C=C/C1CO1,16 ± 2
S=C1CC(C2CO2)C1,26 ± 2
C[C@H](C=C=S)[C@H]1CO1,29 ± 2
C=C(S)/C=C\C1CO1,29 ± 2
SC1=C[C@H]([C@H]2CO2)C1,54 ± 2

---

isomer,energy
C/C(F)=C\C=N,0
C=C(F)/C=C\N,4 ± 2
C=C(F)/C=C/N,6 ± 2
C=C(F)CC=N,21 ± 2
NC1C=C(F)C1,70 ± 2
F[C@H]1C[C@@H]2N[C@H]12,123 ± 2
[NH3+]C1C=C(F)[CH-]1,330 ± 2

---

isomer,energy
C=CC(=C)C#N,0
N#CC1=CCC1,39 ± 2
N#C[C@@H]1[C@@H]2C[C@H]12,117 ± 2
N=C=C1C=CC1,162 ± 2

---

isomer,energy
CB1PCCC1(C)C,0
CB(P)CC=C(C)C,61 ± 2
C=CC(C)(C)B(C)P,83 ± 2

---

isomer,energy
CC/N=C(\C#CCN)CC,0
C/C=N/C(=C=CCN)CC,3 ± 3
C=NC(=C=C(C)CN)CC,17 ± 3
C/C=C(\C#CCN)NCC,20 ± 3
CC/N=C(\C=C1/CN1)CC,32 ± 3
CCC1=C=C(CN)C(C)N1,57 ± 3

---

isomer,energy
C=CC(=C)C(C)(C)C,0
CC(C)(C)C1=CCC1,21 ± 1
CC1(C)CC12CCC2,46 ± 1

---

isomer,energy
C#CCC(=C)/C=C/C1CC1,0
C#CCC1=CC(C2CC2)C1,44 ± 2
C#C[C@H]1[C@H]2C[C@H](C3CC3)[C@@H]12,61 ± 2
C=C1CC12C=C(C1CC1)C2,62 ± 2

---

isomer,energy
C=C(/C=C/CCl)CC(=O)O,0
O=C(O)CC1=CC(CCl)C1,33 ± 3
O=C1C[C@H]2C[C@@H](CCl)[C@@H]2O1,101 ± 3
OC1(O)CC12C=C(CCl)C2,196 ± 3
OC1(O)CC2=C[C@H](CCl)[C@H]21,272 ± 3